Isomers by computed energy, kcal/mol (gas phase, electronic energies; best shapes found; machine-learned potential)

C=C/C(=N/CC)OC  0
C=C=C(NCC)OC  21 ± 1
C=C[C-](NCC)[O+]=C  47 ± 2

O=C(F)/C=N/CC1CS1  0
C=CCSC(O)(F)C#N  9 ± 1
OC(F)=C=NCC1CS1  41 ± 1
C=C(S)CN=C=C(O)F  43 ± 1
OC(F)=C=NC/C=C/S  45 ± 1

N=CCC/N=C(\O)Br  0
O=C(Br)N1CCCN1  2 ± 1
N=CCC/N=C(/O)Br  3 ± 1
O=C=NNCCCBr  16 ± 1

C#CC1(C(C)=O)CS1  0
CC(=O)C=C=C1CS1  3 ± 1
C#CC1(C(=C)O)CS1  13 ± 1